Calculated reaction path (gas phase, electronic energies; from a machine-learned potential, ±0.5 kcal/mol)

CC(=C=CCl)C(C)C → C#CC(C)=C(C)C.Cl (loss of hydrogen chloride)

Start (Å)
C 1.914 -0.172 0.215
C 0.538 0.417 0.053
C 0.292 1.630 0.489
C 0.037 2.830 0.930
Cl 0.246 4.250 -0.061
C -0.580 -0.390 -0.608
C -1.754 -0.559 0.353
C -0.118 -1.750 -1.118
H 2.356 -0.393 -0.756
H 2.564 0.522 0.740
H 1.873 -1.106 0.776
H -0.315 3.051 1.924
H -0.927 0.192 -1.465
H -2.572 -1.094 -0.130
H -2.125 0.408 0.690
H -1.446 -1.129 1.231
H 0.708 -1.669 -1.824
H -0.944 -2.247 -1.626
H 0.197 -2.393 -0.297

Saddle point (Å), 48.5 kcal/mol above the start
C 2.110 -0.158 0.230
C 0.696 0.204 0.532
C 0.427 1.357 1.247
C -0.078 2.468 1.047
Cl -0.860 2.430 -1.358
C -0.399 -0.371 -0.189
C -1.772 -0.417 0.460
C -0.115 -1.557 -1.085
H 2.294 -0.007 -0.835
H 2.803 0.454 0.798
H 2.287 -1.214 0.442
H -0.446 3.459 1.180
H -0.477 0.656 -0.844
H -2.538 -0.403 -0.311
H -1.935 0.433 1.115
H -1.876 -1.340 1.034
H 0.765 -1.412 -1.705
H -0.965 -1.719 -1.746
H 0.024 -2.465 -0.496

Product (Å), 6.2 kcal/mol from the start
C 2.010 0.281 -0.179
C 0.594 0.351 0.338
C 0.279 1.555 1.049
C 0.067 2.595 1.628
Cl -0.717 1.145 -2.894
C -0.353 -0.596 0.145
C -1.750 -0.451 0.670
C -0.119 -1.852 -0.638
H 2.101 0.815 -1.125
H 2.683 0.758 0.530
H 2.341 -0.742 -0.331
H -0.134 3.506 2.135
H -0.456 0.870 -1.664
H -2.456 -0.371 -0.160
H -1.863 0.423 1.305
H -2.029 -1.340 1.238
H 0.898 -1.956 -0.999
H -0.784 -1.871 -1.504
H -0.366 -2.723 -0.029

Bond lengths, start to saddle to product (Å; atoms in order): C4–Cl5 1.74, 2.53, 4.81; C6–H13 1.09, 1.22, 2.33; Cl5–H13 4.45, 1.89, 1.29


COCc1ccc(OC)cc1.[OH-] → CO[CH-]c1ccc(OC)cc1.O (hydrogen transfer between molecules)

Start (Å)
C -0.822 -1.079 3.665
O -0.137 -0.528 2.548
C -1.071 -0.005 1.620
C -0.377 0.309 0.331
C -1.068 0.983 -0.684
C -0.470 1.267 -1.898
C 0.849 0.877 -2.132
O 1.361 1.202 -3.368
C 2.660 0.741 -3.641
C 1.553 0.206 -1.143
C 0.933 -0.072 0.080
H -1.230 -0.276 4.292
H -0.083 -1.633 4.244
H -1.643 -1.725 3.332
H -1.900 -0.729 1.472
H -1.509 0.922 2.024
H -2.097 1.274 -0.514
H -1.005 1.784 -2.682
H 2.883 1.044 -4.661
H 2.723 -0.347 -3.565
H 3.396 1.184 -2.965
H 2.573 -0.112 -1.301
H 1.472 -0.597 0.853
O -3.165 -2.022 2.002
H -3.756 -2.636 1.558

Saddle point (Å), 6.2 kcal/mol above the start
C -0.756 -0.994 3.778
O -0.092 -0.427 2.680
C -1.050 0.066 1.723
C -0.389 0.327 0.445
C -1.067 1.038 -0.567
C -0.512 1.249 -1.815
C 0.760 0.756 -2.112
O 1.234 1.023 -3.385
C 2.536 0.579 -3.658
C 1.453 0.045 -1.143
C 0.880 -0.163 0.118
H -1.298 -0.230 4.352
H 0.002 -1.440 4.426
H -1.476 -1.751 3.457
H -2.095 -0.855 1.557
H -1.502 0.992 2.115
H -2.061 1.416 -0.358
H -1.048 1.796 -2.579
H 2.759 0.887 -4.677
H 2.616 -0.510 -3.585
H 3.264 1.027 -2.976
H 2.440 -0.351 -1.340
H 1.430 -0.711 0.869
O -3.017 -1.669 1.508
H -2.941 -2.064 0.636

Product (Å), 2.4 kcal/mol from the start
C -0.652 -0.915 3.845
O -0.028 -0.089 2.905
C -0.950 0.342 1.900
C -0.362 0.517 0.620
C -1.033 1.251 -0.403
C -0.550 1.338 -1.692
C 0.647 0.711 -2.053
O 1.043 0.860 -3.380
C 2.273 0.279 -3.709
C 1.350 0.011 -1.081
C 0.863 -0.078 0.226
H -1.434 -0.378 4.399
H 0.109 -1.246 4.556
H -1.117 -1.784 3.368
H -2.121 -1.133 1.284
H -1.570 1.173 2.252
H -1.967 1.744 -0.158
H -1.089 1.900 -2.445
H 2.450 0.499 -4.759
H 2.263 -0.806 -3.567
H 3.090 0.695 -3.111
H 2.289 -0.475 -1.314
H 1.428 -0.627 0.965
O -2.610 -1.888 0.854
H -2.254 -1.868 -0.037

Bond lengths, start to saddle to product (Å; atoms in order): C3–H15 1.11, 1.40, 1.98; H15–O24 1.88, 1.23, 1.00